[1,3] shift of a group, calculated barrier (gas phase, electronic energies; closed-shell steps only; ±0.6 kcal/mol)

(barrier; kcal/mol)
CSCO[C@@H]1[C@H]2C=C[C@@H]1C2 → CSCO[C@H]1C=C[C@H]2C[C@H]21: 39.5
F[C@H]1C=COC[C@H]1Br → F[C@@H]1C=C[C@H](Br)CO1: 60.4
CC=C=C(C)OC=N → C/C=C(\C=N)C(C)=O: 54.2
C[SiH](S)C(=C=O)C1CC1 → C[SiH](S)C1=CCCC1=O: 54.5
CCCC(OCC)=C(C)C → CCCC(=O)C(C)(C)CC: 75.6
CC#CC(Cl)(C#N)CC → CCC(=C=C(C)Cl)C#N: 49.9